Reactions found by calculation (gas phase, electronic energies; machine-learned potential, ±0.5 kcal/mol)

C=CC(C(=O)[S-:2])=[NH2+:1] → C=CC(C(=O)[SH:2])=[NH:1] ([1,4] hydrogen shift): broken N1–H3; formed S2–H3; Ea = 3 kcal/mol, energy change -8 kcal/mol

C=CC(C([S-])=[O:2])=[NH2+:1] → C=CC(C(=S)[OH:2])=[NH:1] ([1,4] hydrogen shift): broken N1–H3; formed O2–H3; Ea = 5 kcal/mol, energy change -8 kcal/mol

[NH2+]=C(C=[CH2:1])C([S-])=[O:2] → NC1=C[CH2:1][O:2]C1=S (ring closure (ring of 5)): formed C1–O2; Ea = 16 kcal/mol, energy change -20 kcal/mol

C=[CH:1]C(=[NH2+])C(=O)[S-:2] → C=[C:1]=C(N)C(=O)[SH:2] ([1,4] hydrogen shift): broken C1–H3; formed S2–H3; Ea = 26 kcal/mol, energy change 4 kcal/mol

C=[CH:1]C(=[NH2+])C([S-])=[O:2] → C=[C:1]=C(N)C(=S)[OH:2] ([1,4] hydrogen shift): broken C1–H3; formed O2–H3; Ea = 32 kcal/mol, energy change 7 kcal/mol